Computed reactant, transition state and product (gas phase, electronic energies; ±0.03 eV)

N#CC/C=C\C(=O)O → N#C/C=C\C=C(O)O ([1,5] hydrogen shift)

Start (Å)
C -0.697 0.590 -0.217
C 0.352 1.048 0.473
C 1.559 0.245 0.736
O 1.798 -0.848 0.281
O 2.401 0.887 1.569
C -0.819 -0.784 -0.821
C -2.208 -1.088 -1.171
N -3.311 -1.302 -1.439
H -1.537 1.256 -0.364
H 0.341 2.050 0.875
H 3.163 0.307 1.689
H -0.208 -0.855 -1.722
H -0.438 -1.545 -0.145

Saddle point (Å), 1.65 eV above the start
C -0.449 0.910 -0.818
C 0.140 1.154 0.397
C 0.922 0.120 0.963
O 1.031 -1.037 0.457
O 1.689 0.423 1.998
C -0.683 -0.410 -1.325
C -1.531 -1.285 -0.568
N -2.179 -2.015 0.059
H -0.639 1.758 -1.468
H 0.280 2.150 0.782
H 2.200 -0.363 2.225
H -0.852 -0.485 -2.391
H 0.467 -0.959 -0.568

Product (Å), +0.74 eV from the start
C -0.375 0.964 -0.995
C 0.271 1.064 0.284
C 0.877 0.115 1.040
O 1.003 -1.197 0.849
O 1.547 0.507 2.133
C -1.019 -0.056 -1.609
C -1.271 -1.297 -0.970
N -1.441 -2.288 -0.388
H -0.352 1.887 -1.563
H 0.415 2.063 0.664
H 1.874 -0.287 2.568
H -1.402 0.063 -2.609
H 0.271 -1.579 0.339

Bond lengths, start to saddle to product (Å; atoms in order): C6–H13 1.09, 1.48, 2.79; O4–H13 2.38, 1.17, 0.97


OC[C@](F)(P)[C@@H](S)CCl → F.OCC(=P)C(S)CCl (loss of hydrogen fluoride)

Start (Å)
O 1.882 -0.063 -0.943
C 0.798 0.830 -1.128
C -0.160 0.693 0.050
F -1.171 1.627 -0.234
P 0.723 1.193 1.628
C -0.885 -0.655 0.170
S -1.663 -1.174 -1.402
C -0.031 -1.837 0.622
Cl 0.061 -1.934 2.404
H 2.473 0.020 -1.694
H 0.251 0.609 -2.044
H 1.135 1.869 -1.155
H -0.461 1.326 2.387
H 0.741 2.552 1.240
H -1.689 -0.512 0.891
H -2.331 -0.034 -1.606
H 0.982 -1.771 0.244
H -0.488 -2.768 0.300

Saddle point (Å), 2.21 eV above the start
O 2.028 -0.248 -0.830
C 1.043 0.766 -0.985
C 0.099 0.595 0.184
F -1.087 1.966 -0.437
P 0.553 1.493 1.648
C -0.850 -0.573 0.205
S -1.652 -0.920 -1.393
C -0.140 -1.881 0.580
Cl 0.361 -1.924 2.288
H 2.616 -0.208 -1.587
H 0.495 0.652 -1.918
H 1.483 1.764 -0.938
H -0.484 0.982 2.459
H -0.462 2.286 0.641
H -1.624 -0.371 0.943
H -2.127 0.322 -1.549
H 0.747 -2.030 -0.024
H -0.836 -2.703 0.443

Product (Å), +0.16 eV from the start
O 1.982 -0.468 -0.986
C 1.226 0.721 -0.803
C 0.287 0.525 0.356
F -1.763 2.612 -0.876
P 0.422 1.598 1.645
C -0.678 -0.633 0.323
S -1.453 -0.894 -1.314
C -0.029 -1.972 0.680
Cl 0.570 -1.968 2.359
H 2.376 -0.440 -1.860
H 0.636 0.937 -1.698
H 1.882 1.573 -0.602
H -0.663 1.094 2.409
H -1.127 2.390 -0.240
H -1.475 -0.453 1.042
H -2.073 0.293 -1.358
H 0.815 -2.183 0.035
H -0.772 -2.761 0.616

Bond lengths, start to saddle to product (Å; atoms in order): C3–F4 1.41, 1.92, 3.17; P5–H14 1.41, 1.63, 2.57; F4–H14 2.59, 1.29, 0.93